Calculated reactions, lowest barriers found (electronic energies, gas phase; products apart; ±0.8 kcal/mol)

reaction, barrier, reaction energy (kcal/mol)
CO/C(CCO)=N/CC(F)F >> C=C(NCC(F)F)OC.C=O  47  30
CO/C(CCO)=N/CC(F)F >> C=C/C(=N\CC(F)F)OC.O  65  12
CO/C(CCO)=N/CC(F)F >> CO/C(CCO)=N/C=C/F.F  70  19
CO/C(CCO)=N/CC(F)F >> C=O.CO/C(C)=N/CC(F)F  94  18